Calculated reactions, lowest barriers found (gas phase, no zero-point energy; products apart)

Reactant: C=C(CC)N=C=N[SiH2]CC
Product: CC[SiH2]/N=C1/CC(CC)=N1
Barrier: 44.5 ± 0.7 kcal/mol
Reaction energy: 14.5 ± 0.7 kcal/mol

Reactant: C=C(CC)N=C=N[SiH2]CC
Product: C=C=CC.CC[SiH2]NC#N
Barrier: 70.1 ± 0.7 kcal/mol
Reaction energy: 35.0 ± 0.7 kcal/mol

Reactant: C=C(CC)N=C=N[SiH2]CC
Product: CC[SiH2]N=C=NC1(C)CC1
Barrier: 83.3 ± 2.1 kcal/mol
Reaction energy: 9.5 ± 0.7 kcal/mol

Reactant: C=C(CC)N=C=N[SiH2]CC
Product: C=CCC.CC/[SiH]=N\C#N
Barrier: 84.2 ± 0.7 kcal/mol
Reaction energy: 35.4 ± 0.7 kcal/mol

Reactant: C=C(CC)N=C=N[SiH2]CC
Product: C#CCC.CC[SiH2]N=C=N
Barrier: 89.3 ± 0.7 kcal/mol
Reaction energy: 34.1 ± 0.7 kcal/mol


Reactant: CCC[C@](C)(NC)O[C@@H](O)Cl
Product: CCCC(C)(NC)OC=O.Cl
Barrier: 19.4 ± 0.8 kcal/mol
Reaction energy: -4.4 ± 0.8 kcal/mol